Lowest calculated barriers found (electronic energies, gas phase; reactants and products apart; machine-learned potential, ±0.6 kcal/mol)

OC1(CBr)CCN1
- NCCC(=O)CBr: ΔE = -12.6 kcal/mol; barrier 39.0 kcal/mol
- OC1(Br)CCNC1: ΔE = -12.6 kcal/mol; barrier 46.8 kcal/mol
- BrCC1=NCC1.O: ΔE = 15.2 kcal/mol; barrier 55.5 kcal/mol
- BrCC1=CCN1.O: ΔE = 24.0 kcal/mol; barrier 63.0 kcal/mol
- CBr.O=C1CCN1: ΔE = -0.6 kcal/mol; barrier 70.3 kcal/mol


C=C1CC(=S)SC1(C)C
- CC(C)=C1CSC(=S)C1: ΔE = 0.6 kcal/mol; barrier 53.3 kcal/mol
- C=C1C=C(S)SC1(C)C: ΔE = 4.3 kcal/mol; barrier 58.5 kcal/mol
- C=C(C)C(=C)CC(=S)S: ΔE = 18.8 kcal/mol; barrier 59.2 kcal/mol
- C=C(C=C=S)C(C)(C)S: ΔE = 28.8 kcal/mol; barrier 65.9 kcal/mol
- CC1(C)S[C@]23C[C@@]12CS3: ΔE = 48.8 kcal/mol; barrier 80.1 kcal/mol
- C=C1CC(=S)SCC1C: ΔE = 3.4 kcal/mol; barrier 83.7 kcal/mol


C[C@H]1C(=S)[C@@H]1C.Sc1c[nH]oss1
- C[C@H]1C(S[C@@H]2NOSSC2=S)[C@@H]1C: ΔE = -27.4 kcal/mol; barrier 10.1 kcal/mol